Isomers by computed energy, kJ/mol (electronic energies, gas phase; best shapes found; machine-learned potential)

CN[C@H](O)[C@@H](O)OC(N)=O < CN[C@@H]1O[C@@](N)(O)O[C@@H]1O < CN[C@H](O)[C@@H](O)OC(=N)O
0, 60 ± 3, 94 ± 3

C=C(CO)/C(Cl)=C/C < C=C/C(Cl)=C(\C)CO < CC1CC(CO)=C1Cl < C/C=C(\Cl)C1(C)CO1
0, 5 ± 2, 29 ± 2, 38 ± 2

CCCC(F)(CO)C(=O)CN < CCC[C@](F)(C=O)[C@H](O)CN < CCC[C@](F)(CO)[C@]1(O)CN1
0, 18 ± 3, 88 ± 3

C=C1CCC12CCOC2 < C=C1CC=C1CCOC < C=C=C(C=C)CCOC < C#C/C(=C\C)CCOC < C=C1CC[C@]12C[C@H]2OC < COCCC1=CC=C1C
0, 78 ± 2, 94 ± 2, 96 ± 2, 105 ± 2, 216 ± 2

Cc1cncnc1C(S)S < C=C1C=NCN=C1C(S)S < C=C1C2=NCN[C@H]1S[C@@H]2S
0, 121 ± 3, 214 ± 3

CCC(=S)C(F)NC=O < CC/C(=C/F)SNC=O < CCC(=S)C(F)OC=N < CC/C(=C/F)SC1NO1
0, 62 ± 3, 69 ± 3, 303 ± 3

OP(CCl)C1=CC1 < ClCP1OC12CC2 < C=CC#P(O)CCl
0, 11 ± 2, 90 ± 2

CC1N=C(O)CS1 < CC(=S)/N=C(\C)O < C=CS/N=C(/C)O < C=CS/N=C(\C)O < CC(=O)N1SC1C < C=C(O)N1SC1C < C=CN(S)C(=C)O
0, 30 ± 2, 102 ± 2, 103 ± 2, 104 ± 2, 182 ± 2, 183 ± 2

F[C@]12OCC[C@H]1NC2=S < F[C@]12OCC[C@H]1N=C2S < CCOC1(F)C=NC1=S < N=CCCOC(F)=C=S
0, 43 ± 3, 134 ± 3, 178 ± 3

CC1=CCC(SCl)=C1C < C=C1CCC(SCl)=C1C < C=C/C(C)=C(/C)[C]SCl < CC1=C(C)[C@]2(SCl)C[C@H]12
0, 11 ± 3, 153 ± 3, 184 ± 3